Computed reactions, easiest found (electronic energies, gas phase; reactants and products apart; machine-learned potential)

C#CC(C)(O)C(=O)OCN

| product | reaction energy (kJ/mol) | barrier (kJ/mol) | kind |
|---|---|---|---|
| C#CC(C)(O)C(=O)O.C=N | 87 ± 3 | 109 ± 3 |  |
| C#C[C@]1(C)O[C@@]1(O)OCN | 126 ± 3 | 227 ± 3 |  |
| C=C1OC1(C)C(=O)OCN | 17 ± 3 | 353 ± 3 |  |
| C#C.CC(=O)C(=O)OCN | 71 ± 3 | 360 ± 3 | loss of acetylene |

* * *

CCCCSC1(C)CO1

| product | reaction energy (kJ/mol) | barrier (kJ/mol) | kind |
|---|---|---|---|
| CCCCSC(C)C=O | -79 ± 3 | 189 ± 3 |  |
| CCCC/[S+]=C(\C)C[O-] | 159 ± 3 | 209 ± 9 | ring opening |
| C=C(CO)SCCCC | -38 ± 3 | 222 ± 3 |  |
| CCCCSCC(C)=O | -111 ± 3 | 237 ± 3 |  |
| CCCCSC1(C)[CH-][OH+]1 | 264 ± 3 | 299 ± 3 | [1,2] hydrogen shift |

* * *

C=N/C=C\C#N

| product | reaction energy (kJ/mol) | barrier (kJ/mol) | kind |
|---|---|---|---|
| N#CC1C=NC1 | 32 ± 2 | 178 ± 2 | ring closure (ring of 4) |
| C=[NH+]/[C-]=C\C#N | 189 ± 2 | 343 ± 2 | [1,2] hydrogen shift |
| N=C1C=CN=C1 | -5 ± 2 | 391 ± 2 |  |
| C=NC=C=C=N | 163 ± 2 | 452 ± 2 |  |

* * *

COC(P)=S.O=C=C1N=N1

| product | reaction energy (kJ/mol) | barrier (kJ/mol) | kind |
|---|---|---|---|
| COC(=P)SC(=O)C1N=N1 | -196 ± 3 | 72 ± 3 | addition |
| O=C(COC(P)=S)C1=NN1 | -115 ± 3 | 233 ± 3 | addition |